Easiest reactions found, calculated (electronic energies, gas phase; reactants and products apart; ±0.8 kcal/mol)

reaction, barrier, reaction energy (kcal/mol)
NNCCNO.O=C(CO)OCl>>NN(CCNO)C(=O)CO.OCl,22,-8
NNCCNO.O=C(CO)OCl>>O=C(CO)NNCCNO.OCl,23,-8
NNCCNO.O=C(CO)OCl>>NNCCNOC(O)(CO)OCl,40,-6
C=C(C)/C(=N/C(N)=O)SC#N>>CC(=C=NC(N)=O)CN=C=S,33,9
C=C(C)/C(=N/C(N)=O)SC#N>>C=C(C)C(=S)/N=C(/N)OC#N,41,28
C=C(C)/C(=N/C(N)=O)SC#N>>C=C(C)/C(=[NH+]/C(=N)[O-])SC#N,49,27
C=C(C)/C(=N/C(N)=O)SC#N>>C=C(C)/C(=N/C(=N)O)SC#N,52,18
C=C(C)/C(=N/C(N)=O)SC#N>>C=C1CC1(/N=C(/N)O)SC#N,63,37